Calculated reactions and barriers (electronic energies, gas phase; products apart; closed-shell steps only; from a machine-learned potential)

CC[CH2:1][N:2]1C[C:3]1(C)C#[N:4]>>CC/[CH:1]=[N:2]/C[C:3](C)=C=[NH:4]
broken C1–H5, N2–C3; formed N4–H5
Ea = 210 ± 3 kJ/mol, reaction energy +45 ± 3 kJ/mol

CC[CH2:1][N:2]1C[C:3]1(C)C#[N:4]>>CC/[CH:1]=[N:2]\C[C:3](C)=C=[NH:4]
broken C1–H5, N2–C3; formed N4–H5
Ea = 216 ± 3 kJ/mol, reaction energy +56 ± 3 kJ/mol

CCC[N:1]1C[C:2]1(C#N)[CH3:3]>>CCC[NH:1]C[C:2](C#N)=[CH2:3]
broken N1–C2, C3–H4; formed N1–H4
Ea = 287 ± 3 kJ/mol, reaction energy -29 ± 3 kJ/mol

CC[CH2:1]N1CC1(C)C#[N:2]>>CC[C@@H:1]1N2C[C@@]2(C)[C][NH:2]1
broken C1–H3; formed C1–N2, N2–H3
Ea = 325 ± 3 kJ/mol, reaction energy +122 ± 3 kJ/mol


CCN(N)[C@H](C[C@H:1]([OH:2])[Br:3])OC>>CCN(N)C(C[CH:1]=[O:2])OC.[BrH:3]
broken C1–Br3, O2–H4; formed Br3–H4
Ea = 120 ± 3 kJ/mol, reaction energy +62 ± 3 kJ/mol

CCN(N)[C@@H](OC)[CH2:1][C@H:2](O)[Br:3]>>CCN(N)C(OC)/[CH:1]=[CH:2]/O.[BrH:3]
broken C1–H4, C2–Br3; formed Br3–H4
Ea = 171 ± 3 kJ/mol, reaction energy +95 ± 3 kJ/mol

CO[C@@H](C[C@H](O)Br)[N:3](N)[CH2:2][CH3:1]>>CO[C@@H](C[C@H](O)Br)[NH:3]N.[CH2:1]=[CH2:2]
broken C1–H4, C2–N3; formed N3–H4
Ea = 308 ± 3 kJ/mol, reaction energy +97 ± 3 kJ/mol

CCN(N)[C@@H](OC)[CH2:1][C@@H:2](Br)[OH:3]>>Br[CH:2]=[O:3].CCN(N)C(OC)[CH3:1]
broken C1–C2, O3–H4; formed C1–H4
Ea = 379 ± 3 kJ/mol, reaction energy +59 ± 3 kJ/mol


CN1[CH2:1][O:2]N=[C:3]1F>>CN1[CH2:1][C:3]1(F)N=[O:2]
broken C1–O2; formed C1–C3
Ea = 263 ± 2 kJ/mol, reaction energy +142 ± 2 kJ/mol

CN1[CH2:1]ON=[C:2]1F>>C[N+]1=[CH:1]O[N-][CH:2]1F
broken C1–H3; formed C2–H3
Ea = 296 ± 2 kJ/mol, reaction energy +61 ± 2 kJ/mol

CN1C(F)=[N:3][O:2][CH2:1]1>>CN(C(F)=[NH:3])[CH:1]=[O:2]
broken C1–H4, O2–N3; formed N3–H4
Ea = 309 ± 2 kJ/mol, reaction energy -233 ± 2 kJ/mol

FC1=N[O:4][CH2:3][N:2]1[CH3:1]>>F/C(N=[O:4])=[N:2]/[CH2:3][CH3:1]
broken C1–N2, C3–O4; formed C1–C3
Ea = 395 ± 2 kJ/mol, reaction energy +69 ± 9 kJ/mol


C[N:1]1C[C@H]2C[C@:2]1(N)[NH:3]N2>>C[NH:1]CC1C[C:2](N)=[N:3]N1
broken N1–C2, N3–H4; formed N1–H4
Ea = 210 ± 3 kJ/mol, reaction energy -34 ± 3 kJ/mol

C[N:1]1C[C@H]2C[C@:2]1([NH2:3])NN2>>C[NH:1]CC1C[C:2](=[NH:3])NN1
broken N1–C2, N3–H4; formed N1–H4
Ea = 233 ± 3 kJ/mol, reaction energy -7 ± 3 kJ/mol

CN1C[C@H]2C[C@:1]1([NH2:2])[NH:3]N2>>CN1CC(N[NH2:3])C[C:1]1=[NH:2]
broken C1–N3, N2–H4; formed N3–H4
Ea = 238 ± 3 kJ/mol, reaction energy -27 ± 3 kJ/mol

C[N:1]1C[C@@H]2NN[C@@]1(N)[CH2:2]2>>C[NH+:1]1CC2NNC1(N)[CH-:2]2
broken C2–H3; formed N1–H3
Ea = 287 ± 3 kJ/mol, reaction energy +238 ± 3 kJ/mol

CN1C[C@H]2C[C@]1([NH2:1])[NH:2]N2>>CN1C[C@H]2C[C@]1([NH3+:1])[N-:2]N2
broken N2–H3; formed N1–H3
Ea = 293 ± 3 kJ/mol, reaction energy +259 ± 3 kJ/mol

CN1[C@]2(N)C[C@H:2]([CH2:1]1)[NH:3]N2>>CN1C(N)(N[NH2:3])C[CH:2]=[CH:1]1
broken C1–H4, C2–N3; formed N3–H4
Ea = 318 ± 3 kJ/mol, reaction energy +16 ± 3 kJ/mol